Loss of ethane, calculated barrier and reaction energy (electronic energies, gas phase; products apart; closed-shell steps only; machine-learned potential, ±0.03 eV)

(barrier, reaction energy; eV)
CC[C@@]1(O)C=NNC[C@@H]1F>>CC.O=C1C=NNCC1F  4.02  0.62
C=C(N)NCCC>>C=NC(=C)N.CC  4.50  0.99
CC[C@@H](C)[C@@H](N)C[C@H](C)S>>C=C[C@@H](N)C[C@H](C)S.CC  5.05  0.96
CCOC(O)(CC)NC>>CC.CCOC(=O)NC  3.23  -0.53
CC/C(O)=C(\CO)C(C)N>>CC.CC(N)C(=C=O)CO  4.15  0.92
CCC(C)(O)SCBr>>CC.CC(=O)SCBr  3.65  0.21